Isomers, calculated energies in kcal/mol (electronic energies, gas phase; best shapes found)

Cc1c[nH]nc1C  0.0
Cc1cn[nH]c1C  0.9 ± 0.5
C=C1NNC=C1C  32.5 ± 0.5
C/C(C=N)=C1\CN1  47.0 ± 0.5
C=C1[N-][NH+]=CC1C  47.5 ± 0.5
C=C1[NH2+][N-]C=C1C  59.2 ± 0.5
C=C1NN[C]C1C  67.6 ± 0.5

N#C/C=C\C=S  0.0
[S-]C1=CC=C=[NH+]1  32.1 ± 2.0
SC1=CC=C=N1  62.9 ± 2.0

CC1([SiH3])CNC(=S)C1  0.0
CC1([SiH3])CN=C(S)C1  10.1 ± 0.6
CC1([SiH3])C=C(S)NC1  19.2 ± 0.6
C=NC(=S)CC(C)[SiH3]  28.2 ± 0.6
CC1([SiH3])C=C([S-])[NH2+]C1  32.8 ± 0.6
C=C([SiH3])CNC(=C)S  36.4 ± 0.6
C=C(S)NCC(C)=[SiH2]  52.9 ± 0.6

C/C(=C\C=S)c1ccco1  0.0
C=C(/C=C/S)c1ccco1  7.6 ± 0.7
C=C(CC=S)c1ccco1  8.4 ± 0.7
SC1C=C(c2ccco2)C1  14.8 ± 0.7
SC1=C/C(=C2\CC=CO2)C1  32.3 ± 0.7
[S-]C1CC(=C2C=CC=[O+]2)C1  54.9 ± 2.1

S=C(Cl)C1=CCO1  0.0
S=CC1=C(Cl)CO1  3.7 ± 0.5
S=C=C1OCC1Cl  10.7 ± 0.5
[S-]C1=C=[O+]CC1Cl  25.1 ± 0.5

N=CC1(CF)CSCN1  0.0
CSC/N=C(/C=N)CF  16.4 ± 0.6
C=NC(C=N)(CF)CS  18.0 ± 0.6